Computed activation energies (gas phase, electronic energies; closed-shell steps only; ±0.5 kcal/mol)

{
 "reactant": "N[C@H]1CC[C@H](F)C1",
 "reactions_kcal_mol": [
  {
   "product": "F.NC1CC=CC1",
   "barrier": 58.9,
   "type": "loss of hydrogen fluoride"
  },
  {
   "product": "F.NC1C=CCC1",
   "barrier": 62.5,
   "type": "loss of hydrogen fluoride"
  },
  {
   "product": "FC1C=CCC1.N",
   "barrier": 65.3,
   "type": "loss of ammonia"
  },
  {
   "product": "FC1CC=CC1.N",
   "barrier": 73.6,
   "type": "loss of ammonia"
  },
  {
   "product": "F.N[C@@H]1C[C@@H]2C[C@@H]21",
   "barrier": 92.6,
   "type": "loss of hydrogen fluoride"
  },
  {
   "product": "CCC(F)CC=N",
   "barrier": 96.7
  },
  {
   "product": "CC(F)CCC=N",
   "barrier": 99.5
  },
  {
   "product": "N=C1CCC(F)C1.[H][H]",
   "barrier": 103.9,
   "type": "loss of hydrogen"
  }
 ]
}